Calculated reactions (gas phase, no zero-point energy; relative to separate molecules; machine-learned potential, ±3 kJ/mol)

product, barrier (kJ/mol)

Start: C1CO1.[CH2-][S+](C)C
C[S+](C)CCC[O-]	174
[CH2-][S+](C)OCCC	321